Calculated reaction path (electronic energies, gas phase; ±0.02 eV)

C=CNP(OC)C(C)O → C=C/N=P/C(C)O.CO (loss of methanol)

21
reactant, positions in Å
C -1.068 2.957 1.030
C -1.269 1.691 0.659
N -0.299 0.836 0.146
P -0.548 -0.807 -0.110
O 0.337 -1.552 1.075
C -0.270 -1.616 2.361
C 0.794 -1.058 -1.358
C 0.481 -0.381 -2.673
O 2.031 -0.537 -0.882
H -1.892 3.545 1.399
H -0.095 3.424 0.964
H -2.251 1.239 0.730
H 0.641 1.202 0.071
H -0.348 -0.620 2.800
H -1.264 -2.060 2.298
H 0.364 -2.236 2.987
H 0.874 -2.140 -1.505
H 0.383 0.694 -2.533
H 1.281 -0.570 -3.384
H -0.453 -0.763 -3.085
H 2.185 -0.941 -0.020

21
transition state, 2.53 eV above the reactant
C -0.914 2.972 1.210
C -1.210 1.845 0.554
N -0.252 0.931 0.112
P -0.668 -0.608 -0.230
O 0.591 -0.973 1.169
C 0.014 -1.284 2.449
C 0.593 -1.158 -1.481
C 0.187 -0.582 -2.822
O 1.924 -0.761 -1.232
H -1.701 3.640 1.520
H 0.111 3.240 1.425
H -2.251 1.620 0.327
H 0.599 0.155 1.006
H -0.816 -0.609 2.659
H -0.339 -2.310 2.427
H 0.786 -1.172 3.204
H 0.516 -2.254 -1.509
H 0.251 0.505 -2.785
H 0.859 -0.949 -3.595
H -0.833 -0.868 -3.082
H 2.168 -1.071 -0.357

21
product, +1.50 eV relative to the reactant
C -1.460 2.146 2.332
C -1.649 1.964 1.020
N -0.996 0.937 0.337
P -1.204 0.794 -1.236
O 1.608 0.056 1.006
C 1.770 -1.078 1.838
C -0.074 -0.639 -1.619
C -0.468 -1.279 -2.930
O 1.242 -0.135 -1.744
H -1.965 2.943 2.856
H -0.795 1.500 2.888
H -2.316 2.616 0.462
H 0.669 0.314 1.006
H 1.184 -1.930 1.486
H 2.822 -1.350 1.818
H 1.488 -0.859 2.869
H -0.149 -1.356 -0.796
H -0.415 -0.550 -3.739
H 0.216 -2.093 -3.162
H -1.484 -1.673 -2.884
H 1.589 -0.020 -0.841

Bond lengths, start to saddle to product (Å; atoms in order): N3-H13 1.01, 1.46, 1.90; P4-O5 1.66, 1.92, 3.67; O5-H13 2.95, 1.14, 0.97


C=[O+]C.O=C1C=CC(=O)O1 → C=O.C[O+]1C(=O)C=CC1=O (substitution at carbon)

17
reactant, positions in Å
O 3.043 -1.027 0.640
C 1.927 -1.399 0.742
O 0.844 -0.590 0.320
C -0.315 -1.270 0.563
O -1.385 -0.792 0.298
C 0.016 -2.579 1.163
C 1.344 -2.655 1.270
H -0.738 -3.296 1.442
H 1.958 -3.450 1.658
C -2.174 1.855 -0.982
O -1.339 2.704 -1.324
C 0.103 2.482 -1.077
H -1.874 0.921 -0.495
H -3.207 2.106 -1.204
H 0.238 1.532 -0.571
H 0.414 3.330 -0.478
H 0.560 2.505 -2.059

17
transition state, 1.06 eV above the reactant
O 2.655 -0.288 0.216
C 1.760 -0.971 0.561
O 0.402 -0.578 0.305
C -0.484 -1.570 0.827
O -1.652 -1.442 0.728
C 0.384 -2.607 1.416
C 1.666 -2.265 1.264
H -0.032 -3.484 1.883
H 2.550 -2.795 1.577
C -1.832 3.060 -1.710
O -0.695 2.777 -1.388
C -0.138 0.997 -0.495
H -2.665 2.368 -1.545
H -2.043 4.025 -2.176
H -1.168 0.680 -0.495
H 0.232 1.618 0.301
H 0.474 0.848 -1.366

17
product, +0.69 eV relative to the reactant
O 2.556 -0.173 0.056
C 1.795 -0.966 0.452
O 0.355 -0.841 0.121
C -0.417 -1.856 0.899
O -1.583 -1.841 0.883
C 0.633 -2.667 1.527
C 1.852 -2.177 1.281
H 0.371 -3.533 2.112
H 2.801 -2.558 1.623
C -1.909 3.647 -1.789
O -1.419 2.639 -1.334
C -0.243 0.429 -0.398
H -2.986 3.719 -1.986
H -1.295 4.526 -2.022
H -1.296 0.214 -0.505
H -0.043 1.202 0.331
H 0.242 0.612 -1.347

Bond lengths, start to saddle to product (Å; atoms in order): O11-C12 1.48, 2.07, 2.67; O3-C12 3.46, 1.85, 1.50